Computed reactions and their energies (gas phase, electronic energies; relative to separate molecules; ±0.8 kcal/mol)

reactant: CCC1COP1.O=C1OCC1Cl
product: CC[C@@H]1COP1O[C@@H]1OC[C@@H]1Cl
reaction energy: -19 kcal/mol